Computed barriers for different R in [R]C1=CC(=O)C=CC1=O with formonitrile oxide ([3+2] cycloaddition) (gas phase, no zero-point energy; relative to separate molecules; lowest routes found; from a machine-learned potential, ±0.04 eV)

R = cyanomethyl: C#[N+][O-].N#CCC1=CC(=O)C=CC1=O → N#CC[C@@]12ON=C[C@@H]1C(=O)C=CC2=O

barrier, reaction energy (eV)
- cyclopropyl  0.41  -1.55
- 4-methoxyphenyl  0.41  -1.49
- amino  0.42  -1.43
- hydroxy  0.43  -1.58
- hydroxymethyl  0.44  -1.66
- 2-hydroxyethyl  0.45  -1.54
- cyanomethyl  0.46  -1.60
- methoxymethyl  0.63  -1.63